Calculated relative energies of isomers, kcal/mol (gas phase, electronic energies; best shapes found; from a machine-learned potential, ±0.7 kcal/mol)

CC(C)(OBF)SP  0
BOCC(C)(F)SP  53
BOC(C)(CF)SP  57

CC(Br)(Br)C(=N)CCO  0
C=CC(N)(O)C(C)(Br)Br  1
CC(Br)(Br)[C@@]1(N)C[C@H]1O  12
CC(Br)(Br)[C@@]1([NH3+])[CH-][C@H]1O  76

COC(CCl)C(C)=N  0
C=C(N)C(CCl)OC  2
[CH-]=C([NH3+])C(CCl)OC  72

CC(N)N(C)C=N  0
C/N=C/NC(C)N  0
CN/C=N/C(C)N  1

C[C@@H]1N=CO[C@@H]1OC(F)(F)F  0
FC(F)(F)OC1CCN=CO1  1
O=CNC/C=C\OC(F)(F)F  5
O=CNC/C=C/OC(F)(F)F  6
O=CN[C@@H]1C[C@@H]1OC(F)(F)F  13
C=CC(OC=N)OC(F)(F)F  20
FC(F)(F)O[C@@H]1O[C@@H]2NC[C@H]12  37

CCC1=NC(C)=CP(C)C1  0
CCC1=CP(C)CC(C)=N1  0
C=C1CP(C)C=C(CC)N1  3
CCC1=N[C@@H](C)[C@@H]2[C@H]1P2C  6
CCC1=NC(C)(C)CP=C1  7
CCC1=N[C@@H](C)CP2C[C@H]12  8
C=PC/C(CC)=N\C(=C)C  31